Isomers by computed energy, kcal/mol (gas phase, no zero-point energy; best shapes found; machine-learned potential, ±0.6 kcal/mol)

CC1=NN(CCO)C(C)C1 < CC1=CC(C)[NH+](CCO)[N-]1 < C=C=NN(CCO)C(C)C
0.0, 34.0, 39.7

ONC1(Br)CN=CCO1 < CC1N(Br)CC(=O)N1O < C=CN(Br)CC(=O)NO < O/N=C1/CN(Br)CCO1 < C=C(NO)OC/C=N/Br
0.0, 0.6, 15.1, 16.0, 35.3